Calculated barriers (gas phase, electronic energies; relative to separate molecules; from a machine-learned potential)

# C=C1C[C@H]2C[C@@H]12.[SiH3][SiH]1C=C1
  [SiH3][Si@@H]1C[C@@H]1CC1=C[C@H]2C[C@@H]12   activation energy 142 ± 3 kJ/mol
  C1=C[SiH]1[SiH2]C[C@H]1C[C@H]2C[C@@H]12   activation energy 205 ± 3 kJ/mol
  [SiH3][Si@@H]1[C@@H]2[C@@H]3[C@H]4C[C@H]4[C@@H]3C[C@@H]21   activation energy 337 ± 3 kJ/mol

---

# ClC1(C#CBr)CCOC1
  BrC#CC1=COCC1.Cl   activation energy 218 ± 3 kJ/mol
  BrC#CC1=CCOC1.Cl   activation energy 220 ± 3 kJ/mol
  Cl[C@]12CO[C@H](C1)/C2=C\Br   activation energy 228 ± 9 kJ/mol
  Cl[C@H]1OCC[C@H]1C#CBr   activation energy 262 ± 3 kJ/mol
  Cl[C@H]1COC[C@H]1C#CBr   activation energy 291 ± 3 kJ/mol
  C=CC(Cl)(C#CBr)CO   activation energy 335 ± 3 kJ/mol
  CCC(Cl)(C#CBr)C=O   activation energy 377 ± 9 kJ/mol

---

# CC(C)C(/C=C(\N)F)ON
  CC(C)/C=C/C(=N)F.NO   activation energy 150 ± 3 kJ/mol
  CC(C)/C=C/C(N)F.N=O   activation energy 221 ± 3 kJ/mol
  CC(C)C(C=C=N)ON.F   activation energy 244 ± 3 kJ/mol